Isomers, calculated energies in kcal/mol (gas phase, no zero-point energy; best shapes found)

C=C(Br)C(=O)C(=S)C#N < N#CC(=S)CC(Br)=C=O < C=C(Br)C(=O)N=C=C=S < S=C=C=NC1=C(Br)CO1
0.0, 1.4 ± 2.1, 29.7 ± 2.1, 55.1 ± 2.1

NC(=O)C(C(=O)O)c1ccccc1 < O=C(O)[C@H]1C(=O)N[C@@H]2CC=CC=C12 < NC(=O)[C@H]1C(=O)O[C@@H]2C=CC=C[C@@H]12 < NC(=O)[C@]1(c2ccccc2)O[C@H]1O
0.0, 22.8 ± 0.9, 32.3 ± 0.9, 35.7 ± 0.9

C=C1C(=O)CCN=C1C < C=C1NCCC(=O)C1=C < C=CC(=O)C(=C)C(C)=N < C=C1N2CCC(=O)C12C < C=C1[NH+]=CCC([O-])=C1C
0.0, 8.4 ± 0.6, 19.4 ± 0.6, 28.7 ± 0.6, 29.9 ± 0.7

CC1N=CCC(F)(F)O1 < C/C=N/C1CC(F)(F)O1 < C=CNC1CC(F)(F)O1 < CC=[N+]=CCC([O-])(F)F
0.0, 17.5 ± 0.6, 23.3 ± 0.6, 48.5 ± 0.6

CC(=O)/N=C(\C)C(=O)C(C)O < C=C(/N=C(\C)O)C(=O)C(C)O < C=C(O)N1C[C@H](O)C(=O)[C@@H]1C < C=C(O)/N=C(\C)C(=O)C(C)O < C=C([O-])/[NH+]=C(\C)C(=O)C(C)O
0.0, 5.6 ± 0.8, 11.3 ± 0.8, 16.0 ± 0.8, 40.7 ± 0.8

CC(=N)CCC[SiH2]O < CC1(N)CC[SiH2]OC1 < NCC1CC[SiH2]OC1 < CC[SiH2]OCC(C)=N < CO[SiH2]CCC(C)=N < CC(C)(N)CC[SiH]=O < CC(=N)CC[SiH2]CO
0.0, 3.8 ± 0.6, 8.9 ± 0.6, 15.6 ± 0.6, 19.0 ± 0.6, 20.5 ± 0.6, 44.7 ± 0.6

C[C@]12CC[C@H](C1=O)[C@H]1O[C@]12N < CC(=C=O)C(=N)C(O)C1CC1 < CC(=C=O)[C@]1(N)O[C@@H]1C1CC1
0.0, 14.5 ± 0.8, 32.3 ± 0.8

OCC1=NC(O)=PC1 < OCc1c[pH]c(O)n1 < O=C1N=C(CO)C=[PH2]1 < OCc1cpc([OH2+])[n-]1
0.0, 1.6 ± 0.6, 22.7 ± 0.6, 47.2 ± 0.6

O=C(O)C(Cl)c1ccccc1 < O=C(O)C=C1C=CC(Cl)C=C1 < O=C1O[C@H]2CC=CC=C2[C@@H]1Cl < O=C1O[C@H]2CC=CC=C2[C@H]1Cl < O=C1O[C@H]2C=CC=C[C@@H]2[C@@H]1Cl
0.0, 20.1 ± 0.8, 26.2 ± 0.8, 26.6 ± 0.8, 31.6 ± 0.8

SC1CNN=CO1 < C1NN2COC1S2 < [S-]N1COCC=[NH+]1 < [CH]SN(CO)N=C
0.0, 15.4 ± 0.5, 42.7 ± 0.5, 68.6 ± 0.7